Isomers by computed energy, kcal/mol (gas phase, electronic energies; best shapes found)

isomer,energy
C=CCC(=O)/C=C(\O)P(C)C,0.0
C=CC/C(O)=C/C(=O)P(C)C,0.9 ± 0.8
C=C/C=C(O)/C=C(\O)P(C)C,10.1 ± 0.8

isomer,energy
NCPO,0.0
C[NH2+]P[O-],6.0 ± 0.3
[NH3+]C[P-]O,41.2 ± 0.3

isomer,energy
NC1(O)CC(=O)CCN1,0.0
NCCC(=O)/C=C(\N)O,4.5 ± 0.6
N=C(O)/C=C(\O)CCN,7.7 ± 0.6
NCCC(=O)/C=C(\[NH3+])[O-],15.0 ± 0.6
NC/C=C(O)/C=C(\N)O,24.7 ± 0.6

isomer,energy
CC(=O)N/C(O)=C/C(=O)CN,0.0
CC(=O)NC(=O)/C=C(\O)CN,0.6 ± 0.8
CC(=O)/N=C(\O)CC(=O)CN,6.7 ± 0.8
C/C(O)=N\C(O)=C\C(=O)CN,10.8 ± 0.8
C/C([O-])=N/C([OH2+])=C/C(=O)CN,71.0 ± 0.8

isomer,energy
COCCC(=O)/C=C\O,0.0
COCC/C(O)=C/C=O,0.4 ± 0.4
COC/C=C(\O)CC=O,12.1 ± 0.4
COC/C=C(O)\C=C/O,17.7 ± 0.4
COCCC(O)=C=CO,37.4 ± 0.4

isomer,energy
NC1=C(Cl)CSSC1,0.0
N/C(CS)=C(\Cl)C=S,13.8 ± 0.6
C=C(N)/C(Cl)=C\SS,20.4 ± 0.6
NC1=C(Cl)C(SS)C1,21.8 ± 0.6

isomer,energy
F[C@H](N=S)[C@@H]1CS1,0.0
FC1C=[S+]CN1[S-],3.5 ± 2.1
F[C@@H]1N=[S+]C[C@@H]1[S-],6.2 ± 2.1
F/C(=N/[S-])C1C[SH+]1,27.9 ± 2.1

isomer,energy
COc1ccc(C2=CCC=C2)cc1,0.0
COc1ccc(C2C=CC=C2)cc1,4.8 ± 0.5
COc1ccc([C@@H]2[C@H]3C=C[C@H]32)cc1,49.8 ± 0.5

isomer,energy
S=C1CNCS1,0.0
SC1=CNCS1,10.1 ± 0.4
C=[NH+]CC(=S)[S-],31.0 ± 0.4
SC12CN1CS2,40.4 ± 0.4

isomer,energy
O=C(CF)CC(=O)CBr,0.0
O=C(/C=C(/O)CF)CBr,2.3 ± 0.6
OC(=C\Br)/C=C(/O)CF,13.2 ± 0.6
O=C(CBr)[C@H]1[C@H](O)[C@H]1F,22.2 ± 0.6
OC1(CF)C=C(CBr)O1,28.4 ± 0.6
OC(=C=C(O)CBr)CF,32.5 ± 0.6